Calculated reactions (gas phase, electronic energies; relative to separate molecules; closed-shell steps only)

{
  "reactant": "CC=C=CN(C)C(=S)CON",
  "reactions_kj_mol": [
    {
      "product": "CC=C=CN(C)/C(S)=C/ON",
      "barrier": 220,
      "error": 3
    },
    {
      "product": "C#CCC.C=NC(=S)CON",
      "barrier": 279,
      "error": 3
    }
  ]
}

---

{
  "reactant": "CC(C)N=N.S=C1CC=N1",
  "reactions_kj_mol": [
    {
      "product": "CC(C)/N=[NH+]/C1CC([S-])=N1",
      "barrier": 41,
      "error": 3,
      "type": "addition"
    },
    {
      "product": "CC(C)NNSC1=CC=N1",
      "barrier": 195,
      "error": 3,
      "type": "addition"
    }
  ]
}

---

{
  "reactant": "S=NCN1CCC=CO1",
  "reactions_kj_mol": [
    {
      "product": "C=CC=O.C=NCN=S",
      "barrier": 112,
      "error": 9,
      "type": "retro-[4+2] cycloaddition"
    },
    {
      "product": "O=CCCC/N=C\\N=S",
      "barrier": 125,
      "error": 9
    },
    {
      "product": "O=CCC/C=N\\CN=S",
      "barrier": 181,
      "error": 9
    },
    {
      "product": "O=CCC/C=N/CN=S",
      "barrier": 184,
      "error": 9
    },
    {
      "product": "S/N=C/N1CCC=CO1",
      "barrier": 198,
      "error": 9,
      "type": "[1,3] hydrogen shift"
    },
    {
      "product": "O/C=C\\CC/N=C\\N=S",
      "barrier": 217,
      "error": 9
    },
    {
      "product": "O/C=C\\CC/N=C/N=S",
      "barrier": 219,
      "error": 9
    }
  ]
}

---

{
  "reactant": "C=C=C(CCC)C(=C)O",
  "reactions_kj_mol": [
    {
      "product": "C=C=O.CC#CCCC",
      "barrier": 204,
      "error": 2,
      "type": "loss of ketene"
    },
    {
      "product": "C#C/C(CCC)=C(\\C)O",
      "barrier": 214,
      "error": 2,
      "type": "[1,5] hydrogen shift"
    },
    {
      "product": "C=C=C(CCC)C(C)=O",
      "barrier": 244,
      "error": 2,
      "type": "[1,3] hydrogen shift"
    },
    {
      "product": "C=C1CCC/C1=C(/C)O",
      "barrier": 335,
      "error": 2
    }
  ]
}

---

{
  "reactant": "CCC(=S)C(O)OC",
  "reactions_kj_mol": [
    {
      "product": "C=O.CC/C(S)=C/O",
      "barrier": 183,
      "error": 2,
      "type": "loss of formaldehyde"
    },
    {
      "product": "CCC(=S)C=O.CO",
      "barrier": 198,
      "error": 2,
      "type": "loss of methanol"
    },
    {
      "product": "CC[C@]1(S)O[C@H]1OC",
      "barrier": 205,
      "error": 2
    },
    {
      "product": "CC/C(S)=C(\\O)OC",
      "barrier": 289,
      "error": 2,
      "type": "[1,3] hydrogen shift"
    },
    {
      "product": "C=C.COC(O)C=S",
      "barrier": 299,
      "error": 9,
      "type": "loss of ethylene"
    }
  ]
}

---

{
  "reactant": "C#CC(O)BC.OSC1CO1",
  "reactions_kj_mol": [
    {
      "product": "C=C(OS[C@H]1CO1)[C@@H](O)BC",
      "barrier": 193,
      "error": 3,
      "type": "addition"
    },
    {
      "product": "C#CC(O)BC.O=[SH]C1CO1",
      "barrier": 212,
      "error": 3,
      "type": "hydrogen shift, carried by another molecule"
    }
  ]
}